Isomers by computed energy, kJ/mol (gas phase, electronic energies; best shapes found; machine-learned potential)

| isomer | energy |
|---|---|
| CCCC(=S)C(=O)OC | 0 |
| COC1(O)CCCC1=S | 16 ± 3 |
| CO[C@@]12CCC[C@]1(S)O2 | 78 ± 3 |

---

| isomer | energy |
|---|---|
| C=C1CCN1 | 0 |
| C=C=CCN | 29 ± 1 |
| C#CCCN | 30 ± 1 |

---

| isomer | energy |
|---|---|
| N=C1[C@@H]2CNC(=O)[C@@]1(O)S2 | 0 |
| N#C[C@@H]1CN=C(O)[C@@H](O)S1 | 37 ± 3 |
| N=C1C(=O)C(O)=NCC1S | 40 ± 3 |
| N=C1[C@@H]2CN=C(O)[C@@]1(O)S2 | 70 ± 3 |
| N=C=CC/N=C(/O)C(O)=S | 154 ± 3 |

---

| isomer | energy |
|---|---|
| CC1C=C(Br)C(F)=N1 | 0 |
| C=C1CC(Br)C(F)=N1 | 2 ± 2 |
| CC1=CC(Br)C(F)=N1 | 4 ± 2 |
| CC1=NC(F)=C(Br)C1 | 11 ± 2 |
| C=C1CC(Br)=C(F)N1 | 53 ± 2 |